Calculated reaction path (gas phase, electronic energies; ±0.6 kcal/mol)

CC#CN(C)C(=O)F → CC#C/N=C(\F)OC ([1,3] shift of a group)

Reactant (Å):
C 1.6 -2.1 1.2
C 0.8 -1.1 0.6
C 0.0 -0.3 0.1
N -0.8 0.7 -0.4
C -0.3 2.1 -0.5
C -2.0 0.4 -1.0
O -2.7 1.1 -1.5
F -2.3 -0.9 -0.9
H 1.9 -2.9 0.5
H 2.6 -1.6 1.6
H 1.2 -2.5 2.1
H 0.2 2.2 -1.4
H -1.2 2.7 -0.4
H 0.3 2.2 0.4

Transition state (Å), 75.8 kcal/mol above it:
C 1.8 -2.3 1.4
C 0.9 -1.3 0.8
C 0.2 -0.5 0.3
N -0.6 0.4 -0.3
C -0.8 2.5 -0.8
C -1.7 0.3 -0.9
O -2.3 1.3 -1.3
F -2.2 -0.9 -1.0
H 2.1 -3.1 0.7
H 2.8 -1.8 1.7
H 1.4 -2.7 2.3
H -0.3 2.5 -1.7
H -1.7 3.2 -0.8
H -0.2 2.6 0.1

Product (Å), at 19.8 kcal/mol:
C 2.0 -2.6 1.2
C 1.2 -1.5 0.7
C 0.5 -0.6 0.3
N -0.1 0.5 -0.1
C -1.4 2.7 -0.9
C -1.3 0.4 -0.5
O -2.1 1.4 -0.9
F -2.0 -0.7 -0.5
H 2.1 -3.3 0.4
H 3.0 -2.3 1.5
H 1.5 -3.1 2.0
H -0.6 2.7 -1.6
H -2.2 3.4 -1.3
H -1.1 3.0 0.1

Changing bonds at start, saddle and product (Å; atoms numbered as listed): N4–C5 1.46, 2.18, 2.66; C5–O7 2.78, 2.07, 1.43